Easiest reactions found, calculated (gas phase, no zero-point energy; relative to separate molecules; ±3 kJ/mol)

reaction, reaction energy, barrier (kJ/mol)
N/N=C(\N)O.N=C(Cl)C1=CC1>>[NH-]/C(Cl)=C1/CC1/[N+](N)=C(/N)O  -19  51
N/N=C(\N)O.N=C(Cl)C1=CC1>>N/C(O)=N\NC1C/C1=C(/N)Cl  -129  76
N/N=C(\N)O.N=C(Cl)C1=CC1>>N=NC(N)(O)C1(C(=N)Cl)CC1  -147  93
C=C(C)[Si@@]1(C)O[C@H]1[SiH3]>>C=C(C)[SiH](C)OC=[SiH2]  49  182
C=C(C)[Si@@]1(C)O[C@H]1[SiH3]>>C=C(C)[Si](C)(O)C=[SiH2]  -83  242